Calculated relative energies of isomers, kcal/mol (gas phase, electronic energies; best shapes found; ±0.6 kcal/mol)

C#CCC(Cl)=C=C  0.0
C#CCC(Cl)C#C  1.7
C#CC1(Cl)CC1=C  7.4

O=C1C=C(O)[C@H](O)[C@H]1F  0.0
O=C1CC(=O)[C@H](F)[C@H]1O  3.1
O=CC(=O)CC(=O)CF  10.2
O=C1C[C@]2(O)O[C@@H]2[C@H]1F  17.4
O=CC(=O)C/C(O)=C\F  21.0
C=C(O)C(O)C(F)=C=O  42.3

N#CC#C[C@H]1CO[C@@H]1C=O  0.0
C=COCC#CC(=O)C#N  4.7
N#CC1=C=C(CO)C=CO1  4.7
N#CC1=C=C2COC2CO1  28.6

CB(F)C#CF  0.0
CB1C(F)=C1F  35.8
C=B/C(F)=C/F  51.3